Lowest calculated barriers found (gas phase, no zero-point energy; products apart; closed-shell steps only)

reaction, barrier, reaction energy (kcal/mol)
C=C(CC)CC(C)Cl -> C=C(/C=C/C)CC.Cl | 55.3 ± 0.6 | 15.8 ± 0.6
C=C(CC)CC(C)Cl -> C=CCC(=C)CC.Cl | 57.7 ± 0.6 | 21.8 ± 0.6
C=C(CC)CC(C)Cl -> C=C(C)CC.C=CCl | 64.1 ± 0.6 | 27.4 ± 0.6
C=C(CC)CC(C)Cl -> C=C(CC)C(Cl)CC | 65.5 ± 0.6 | 0.7 ± 0.6
C=C(CC)CC(C)Cl -> CC[C@]1(C)C[C@H](Cl)C1 | 74.2 ± 2.1 | 3.4 ± 0.6
CCC1CBC=C(Br)C1 -> B/C=C(/Br)CC(=C)CC | 32.0 ± 0.7 | 27.2 ± 0.6
CCC1CBC=C(Br)C1 -> Br.CCC1C=C=CBC1 | 72.3 ± 0.6 | 58.5 ± 0.6
CCC1CBC=C(Br)C1 -> Br[C@@]12BC[C@@H](CCC1)C2 | 72.9 ± 0.6 | -6.9 ± 0.6
CCC1CBC=C(Br)C1 -> Br[C@@]12CBC[C@@H](CC1)C2 | 77.5 ± 2.1 | -9.8 ± 0.6
CCC1CBC=C(Br)C1 -> CC/C=C\B/C=C(\C)Br | 99.4 ± 0.6 | 17.7 ± 0.6
CC(C)C(=O)C1CSC1 -> CC(C)C1=CCSCO1 | 57.1 ± 2.1 | 0.3 ± 0.6
CC(C)C(=O)C1CSC1 -> CC(C)C([O-])=C1C[SH+]C1 | 69.7 ± 0.7 | 66.4 ± 0.6
CC(C)C(=O)C1CSC1 -> CC(C)=C(O)C1CSC1 | 73.2 ± 0.6 | 9.2 ± 0.6